Addition: 25 computed examples (electronic energies, gas phase; relative to separate molecules; closed-shell steps only)

(barrier, reaction energy; kcal/mol)
BC.C=CCC#N | CBCCCC#N | -2.8 ± 0.5 | -35.5 ± 0.5
C=CO.N#CCCl | N=C(CCl)CC=O | 21.2 ± 0.5 | -18.3 ± 0.5
NCCOCS.O=CC(=S)N=O | O=NC(=S)C(O)NCCOCS | 24.7 ± 2.2 | -14.9 ± 2.2
CS(=O)(=O)CC#N.O=[O+][O-] | CS(=O)(=O)C(C#N)OOO | 30.9 ± 2.1 | -36.0 ± 0.7
Br.N#CCCl | N=C(Br)CCl | 33.1 ± 0.3 | -8.0 ± 0.4
C=P.N#CCC(N)=O | NC(=O)C=C=NCP | 35.1 ± 0.6 | 3.5 ± 0.6
C1=CCC=C1.N#CCS | SC=C=NC1CC=CC1 | 44.0 ± 0.7 | 7.3 ± 0.6
C#N.COc1ccc(CC#N)cc1 | COc1ccc(C=C=NC=N)cc1 | 44.6 ± 0.9 | 15.2 ± 0.9
CS(=O)(=O)CC#N.F | CS(=O)(=O)CC(=N)F | 45.8 ± 0.6 | -5.9 ± 0.6
CS.N#CCO | CSC(=N)CO | 46.5 ± 0.4 | -14.1 ± 0.4
C=CCCC#N.c1c[nH]cn1 | C[C@H](CCC#N)[C@@H]1C=NC=N1 | 47.9 ± 0.8 | -9.7 ± 0.8
N#CCOc1ccccc1.S | N=C(S)COc1ccccc1 | 49.1 ± 0.8 | -9.7 ± 0.8
C#CCC#N.Cl | N#CC/C=C/Cl | 50.0 ± 0.4 | -32.3 ± 0.4
C=CCCC#N.c1ccncc1 | N#CC/C=C/CC1C=CN=CC1 | 51.8 ± 0.8 | 7.8 ± 0.8
CCC#N.CCO | CCOC(=N)CC | 51.9 ± 0.5 | -11.8 ± 0.5
CO.N#CCC=O | COC(=N)CC=O | 52.8 ± 0.5 | -14.8 ± 0.5
N#CCc1ccc(N)cc1.P | N=C(P)Cc1ccc(N)cc1 | 53.8 ± 0.8 | -6.0 ± 0.8
CCC#N.O | CCC(=N)O | 56.0 ± 0.4 | -8.3 ± 0.3
C=C/C=C/OC.N#CCO | COC=C=CC/N=C/CO | 57.5 ± 0.7 | 12.4 ± 0.7
N#CCB(O)O.c1c[nH]cn1 | N=C(CB(O)O)n1ccnc1 | 58.9 ± 0.8 | -2.3 ± 0.8
C#N.N#CCOC(F)(F)F | C=NN=C=COC(F)(F)F | 64.6 ± 0.7 | 43.8 ± 0.7
N#CCCF.c1cc[nH]c1 | FCC/C=N/C1C=CN=C1 | 68.3 ± 0.7 | 20.3 ± 0.7
N#CCc1ccccc1.O | N#CC[C@H]1C=CC=C[C@@H]1O | 74.8 ± 0.7 | 21.6 ± 0.7
C=CN(C)C.N#CCCC#N | CN(C)CCC(C#N)CC#N | 83.9 ± 0.8 | -21.1 ± 0.8
CP(C)C.N#CCCCO | CP(C)CC(=N)CCCO | 97.0 ± 0.7 | -4.1 ± 0.7